Lowest calculated barriers found (gas phase, electronic energies; reactants and products apart; closed-shell steps only; machine-learned potential)

C=NC1=C[C@@H]2[C@H]1N2O
- C=NC1=CC(N=O)C1: barrier 30.0 ± 0.7 kcal/mol; ΔE = -20.4 ± 0.6 kcal/mol
- C=Nc1ccn(O)c1: barrier 30.6 ± 2.1 kcal/mol; ΔE = -58.2 ± 0.6 kcal/mol
- C=NC1=C/C(=N/O)C1: barrier 43.1 ± 2.1 kcal/mol; ΔE = -38.1 ± 0.6 kcal/mol

---

C=CC(=N)CS.CNc1ncoc1Br
- CNC1=N[C@@H]2O[C@@]1(Br)C[C@@H]2C(=N)CS: barrier 11.3 ± 1.0 kcal/mol; ΔE = -30.7 ± 1.0 kcal/mol
- C/N=C1\N=CO[C@@]1(Br)[C@@H](C)C(=N)CS: barrier 31.0 ± 1.0 kcal/mol; ΔE = -29.1 ± 1.0 kcal/mol
- C=C=C(CS)N[C@@]1(NC)N=CO[C@@H]1Br: barrier 48.8 ± 1.0 kcal/mol; ΔE = +6.0 ± 1.0 kcal/mol

---

C=C(O)O.CCC1(S)CO1
- CC(=O)O.CCC(=S)CO: barrier 4.2 ± 0.7 kcal/mol; ΔE = -42.7 ± 0.7 kcal/mol
- C/C=C(\S)CO.CC(=O)O: barrier 26.2 ± 0.7 kcal/mol; ΔE = -39.4 ± 0.7 kcal/mol

---

Cc1c[nH]c(=O)[nH]1
- Cc1c[nH]c(O)n1: barrier 52.7 ± 0.5 kcal/mol; ΔE = +8.7 ± 0.5 kcal/mol
- Cc1cnc(O)[nH]1: barrier 53.3 ± 0.5 kcal/mol; ΔE = +9.3 ± 0.5 kcal/mol
- CC(=N)CN=C=O: barrier 64.5 ± 0.5 kcal/mol; ΔE = +20.9 ± 0.5 kcal/mol
- CC(C=N)N=C=O: barrier 66.0 ± 0.5 kcal/mol; ΔE = +23.0 ± 0.5 kcal/mol
- CC(=N)/C=N\C=O: barrier 74.9 ± 0.5 kcal/mol; ΔE = +40.1 ± 0.5 kcal/mol
- C/C(C=N)=N/C=O: barrier 76.6 ± 0.7 kcal/mol; ΔE = +37.4 ± 0.5 kcal/mol
- C/C(=C/N)N=C=O: barrier 86.2 ± 0.5 kcal/mol; ΔE = +19.9 ± 0.5 kcal/mol

---

C=C1C=C(C)CC1=C=NSN
- CC1=CC(=C=NSN)C(C)=C1: barrier 83.7 ± 0.8 kcal/mol; ΔE = -6.4 ± 0.8 kcal/mol

---

CC(O)O.O=C=C1NC1Br
- CC=O.[O-]/C(O)=C1/[NH2+]C1Br: barrier 13.1 ± 0.7 kcal/mol; ΔE = -3.6 ± 0.7 kcal/mol
- C[C@@H](O)O/C(O)=C1/N[C@H]1Br: barrier 28.0 ± 0.7 kcal/mol; ΔE = -18.6 ± 0.7 kcal/mol

---

CC1C=C(S)C1.C[C@@H]1SS[C@@H]1S
- C[C@@H]1SS[C@@H]1S[C@H]1[C@H](S)C[C@@H]1C: barrier 47.8 ± 1.0 kcal/mol; ΔE = -26.8 ± 0.8 kcal/mol

---

CP1[C@@H]2C(C=S)=N[C@@H]21
- CP1C=NC2=CSC21: barrier 28.9 ± 0.6 kcal/mol; ΔE = -21.7 ± 0.6 kcal/mol
- CP1=CN=C(C=S)C=1: barrier 35.4 ± 2.1 kcal/mol; ΔE = -37.0 ± 0.6 kcal/mol
- CPC1=C(C=S)N=C1: barrier 52.7 ± 2.1 kcal/mol; ΔE = +23.0 ± 0.6 kcal/mol
- C/P=C1\C=NC1C=S: barrier 54.0 ± 2.1 kcal/mol; ΔE = +0.4 ± 0.6 kcal/mol
- CP1[C@@H]2C(=C=S)N[C@@H]21: barrier 74.2 ± 2.1 kcal/mol; ΔE = +9.3 ± 0.6 kcal/mol

---

C=NC(=N)CSOBr
- C=NC(=N)CS(=O)Br: barrier 9.8 ± 2.1 kcal/mol; ΔE = -34.3 ± 2.1 kcal/mol
- BrOSCC1=NCN1: barrier 47.2 ± 2.1 kcal/mol; ΔE = +8.7 ± 2.1 kcal/mol
- N/C(C=S=O)=N/CBr: barrier 52.1 ± 2.1 kcal/mol; ΔE = -43.6 ± 2.1 kcal/mol
- C=NC(=N)C=S.OBr: barrier 53.5 ± 2.1 kcal/mol; ΔE = +10.1 ± 2.1 kcal/mol
- C=N/C(N)=C/S(=O)Br: barrier 55.7 ± 2.1 kcal/mol; ΔE = -38.9 ± 2.1 kcal/mol

---

CC(=N)/C(C=O)=C/F
- CC1=NC(O)/C1=C\F: barrier 62.0 ± 2.1 kcal/mol; ΔE = +17.6 ± 0.6 kcal/mol
- N=C1CC1(C=O)CF: barrier 77.8 ± 2.1 kcal/mol; ΔE = +22.9 ± 0.6 kcal/mol
- C.N#C/C(C=O)=C/F: barrier 103.1 ± 0.6 kcal/mol; ΔE = +8.9 ± 0.6 kcal/mol

---

COC1(F)NCCS1
- COC1=NCCS1.F: barrier 28.7 ± 0.6 kcal/mol; ΔE = +2.8 ± 0.6 kcal/mol
- CO/C(F)=N/CCS: barrier 43.9 ± 0.6 kcal/mol; ΔE = +6.7 ± 0.6 kcal/mol
- CO.FC1=NCCS1: barrier 57.2 ± 0.6 kcal/mol; ΔE = +15.2 ± 0.6 kcal/mol
- C=CNC(F)(S)OC: barrier 83.2 ± 2.1 kcal/mol; ΔE = +16.8 ± 0.6 kcal/mol

---

CCC(F)NC(=O)O
- CCC(N)F.O=C=O: barrier 46.5 ± 0.6 kcal/mol; ΔE = +0.9 ± 0.6 kcal/mol
- CCC(F)N=C(O)O: barrier 52.4 ± 0.6 kcal/mol; ΔE = +18.7 ± 0.6 kcal/mol
- CC/C=N/C(=O)O.F: barrier 54.2 ± 0.6 kcal/mol; ΔE = +23.4 ± 0.6 kcal/mol
- CCC(F)N=C=O.O: barrier 59.2 ± 0.6 kcal/mol; ΔE = +24.7 ± 0.6 kcal/mol
- C/C=C\F.N=C(O)O: barrier 69.4 ± 0.6 kcal/mol; ΔE = +43.5 ± 0.6 kcal/mol
- OC1(O)CCC(F)N1: barrier 89.5 ± 0.6 kcal/mol; ΔE = +16.2 ± 0.6 kcal/mol
- CC.O=C(O)/N=C/F: barrier 103.8 ± 0.6 kcal/mol; ΔE = +31.7 ± 0.6 kcal/mol